Lowest calculated barriers found (gas phase, no zero-point energy; relative to separate molecules; ±1.8 kJ/mol)

Start: C=CC=C.O=C/C=C\CO
1. O=C[C@@H]1CC=CC[C@@H]1CO; Ea = 82 kJ/mol, ΔE -181 kJ/mol
2. OC/C=C\C1CC=CCO1; Ea = 125 kJ/mol, ΔE -94 kJ/mol
3. C=C[C@@H](C)[C@H](C=O)/C=C/O; Ea = 149 kJ/mol, ΔE -101 kJ/mol
4. C=CCCC(C=O)/C=C/O; Ea = 149 kJ/mol, ΔE -91 kJ/mol
5. C=CC(C)OC/C=C\C=O; Ea = 215 kJ/mol, ΔE -62 kJ/mol

Start: C=CC=C.CC#C/C=C\C=O
1. C=C[C@@H]1CC(C)=C=C[C@H]1C=O; Ea = 113 kJ/mol, ΔE -46 kJ/mol

Start: C=CC=C.O=C/C=C/C1CO1
1. O=C[C@@H]1CC=CC[C@H]1[C@@H]1CO1; Ea = 79 kJ/mol, ΔE -171 kJ/mol
2. O=C[C@@H]1CC=CC[C@H]1[C@H]1CO1; Ea = 83 kJ/mol, ΔE -169 kJ/mol

Start: C=CC=C.O=C/C=C/Br
1. O=C[C@@H]1CC=CC[C@H]1Br; Ea = 72 kJ/mol, ΔE -188 kJ/mol
2. C=C[C@@H]1COC=C[C@@H]1Br; Ea = 109 kJ/mol, ΔE -114 kJ/mol
3. C=CC(=C)C(Br)/C=C\O; Ea = 179 kJ/mol, ΔE -73 kJ/mol
4. C=CC(C)C(=O)/C=C/Br; Ea = 235 kJ/mol, ΔE -110 kJ/mol